Calculated reactions (electronic energies, gas phase; relative to separate molecules; from a machine-learned potential)

reaction, barrier (kcal/mol)
C#CC(F)F.CBC -> CB(C)/C=C/C(F)F | 5.7 ± 0.6
C#CC(F)F.CBC -> CB/C(=C\C)C(F)F | 16.9 ± 0.6
C#CC(F)F.CBC -> C=C(B(C)C)C(F)F | 29.0 ± 0.6
C#CC(F)F.CBC -> CB/C(=C/C)C(F)F | 36.8 ± 0.6
C#CC(F)F.CBC -> CB/C=C(/C)C(F)F | 41.0 ± 0.6
C#CC(F)F.CBC -> C.C#CC(F)(F)BC | 41.2 ± 0.6
C#CS(C)(=O)=O.CBC -> C=C=S(C)(=O)OB(C)C | 5.9 ± 0.6
C#CS(C)(=O)=O.CBC -> C#CS(C)(C)(=O)OBC | 46.3 ± 0.6
C#CS(C)(=O)=O.CBC -> CBCC=C=S(C)(=O)O | 52.8 ± 0.7
C#COC(C)=O.CBC -> C#COC(C)OB(C)C | 7.8 ± 0.6
C#COC(C)=O.CBC -> C#COB(C)C.CC=O | 13.1 ± 0.6
C#COC(C)=O.CBC -> C#COC(C)(C)OBC | 22.7 ± 0.6
C#COC(C)=O.CBC -> CB/C=C(/C)OC(C)=O | 31.6 ± 0.6
C#COC(C)=O.CBC -> C#COBC.CC(C)=O | 31.8 ± 0.6
C#COC(C)=O.CBC -> CBCC[C]OC(C)=O | 50.5 ± 2.1
C#CC(=O)OC.CBC -> C=C(B(C)C)C(=O)OC | 5.4 ± 0.6
C#CC(=O)OC.CBC -> C#CC(C)=O.CBOC | 38.4 ± 0.6
C#CC(=O)OC.CBC -> C#CC(=O)OBC.CC | 71.1 ± 0.7
C#CS.CBC -> C[B-](C)=CC=[SH+] | 6.0 ± 0.4
C#CS.CBC -> CB(C)C[C]S | 14.3 ± 0.4
C#CS.CBC -> CB/C(S)=C\C | 16.4 ± 0.4
C#CS.CBC -> C[B-](C)=CC#[S+].[H][H] | 16.6 ± 0.4
C#CS.CBC -> CBC(C)[C]S | 22.6 ± 0.4
C#CC.CBC -> C/C=C/B(C)C | 4.5 ± 0.4
C#CC.CBC -> C=C(C)B(C)C | 5.3 ± 0.4
C#CC.CBC -> CBC=C(C)C | 19.8 ± 0.5
C#CC.CBC -> CC#CB(C)C.[H][H] | 20.8 ± 0.4
C#CC.CBC -> C#CCB(C)C.[H][H] | 31.4 ± 0.4
C#CC.CBC -> CB/C(C)=C/C | 41.2 ± 0.4
C#COC(F)(F)F.CBC -> CB(C)/C=C/OC(F)(F)F | 4.4 ± 0.7
C#COC(F)(F)F.CBC -> C=C(OC(F)(F)F)B(C)C | 5.3 ± 0.7
C#COC(F)(F)F.CBC -> CB/C=C(\C)OC(F)(F)F | 14.3 ± 0.7
C#COC(F)(F)F.CBC -> CB/C(=C\C)OC(F)(F)F | 14.9 ± 0.7
C#COC(F)(F)F.CBC -> CB(C)C#COC(F)(F)F.[H][H] | 20.3 ± 0.7
C#COC(F)(F)F.CBC -> C#C.CB(C)OC(F)(F)F | 31.9 ± 0.7
C#COC(F)(F)F.CBC -> CB/C=C(/C)OC(F)(F)F | 32.5 ± 0.7
C#CBr.CBC -> C=C(Br)B(C)C | 5.6 ± 0.4
C#CBr.CBC -> CB(C)/C=C/Br | 6.4 ± 0.4
C#CBr.CBC -> CB/C(Br)=C\C | 17.1 ± 0.4
C#CBr.CBC -> CB(C)C#CBr.[H][H] | 21.0 ± 0.4
C#CBr.CBC -> C#C.CB(C)Br | 39.8 ± 0.4
C#CBr.CBC -> CB/C=C(/C)Br | 40.1 ± 0.4